Computed reactions and their energies (gas phase, electronic energies; relative to separate molecules; products apart, ions in contact; closed-shell steps only)

{
 "reactant": "CC(=N)C(C)CF",
 "reactions_kcal_mol": [
  {
   "product": "C/C(N)=C(\\C)CF",
   "reaction_energy": 3.4,
   "error": 0.5,
   "type": "[1,3] hydrogen shift"
  },
  {
   "product": "C[C@@H]1[C@@H](F)[C@]1(C)N",
   "reaction_energy": 15.5,
   "error": 0.5
  },
  {
   "product": "CCC(F)C(C)=N",
   "reaction_energy": -1.6,
   "error": 0.5
  },
  {
   "product": "C.CC(C#N)CF",
   "reaction_energy": 4.9,
   "error": 0.5,
   "type": "loss of methane"
  },
  {
   "product": "CC#N.CCCF",
   "reaction_energy": 5.6,
   "error": 0.5
  }
 ]
}

{
 "reactant": "CC(=C=C=O)C1=CC1",
 "reactions_kcal_mol": [
  {
   "product": "C=CC1=C(C)C1=C=O",
   "reaction_energy": -2.5,
   "error": 0.3
  },
  {
   "product": "CC(C=C=O)=C1C=C1",
   "reaction_energy": -4.2,
   "error": 0.3,
   "type": "[1,5] hydrogen shift"
  }
 ]
}

{
 "reactant": "NOCOCC#CCO",
 "reactions_kcal_mol": [
  {
   "product": "C=C=CCO.NOC=O",
   "reaction_energy": -11.0,
   "error": 0.7
  },
  {
   "product": "C=C=C(O)COCON",
   "reaction_energy": -4.6,
   "error": 0.6,
   "type": "[1,3] shift of a group"
  },
  {
   "product": "NOCOC/C=C1\\CO1",
   "reaction_energy": 5.1,
   "error": 0.6
  }
 ]
}

{
 "reactant": "C=C(CCC)[SiH](N)N",
 "reactions_kcal_mol": [
  {
   "product": "C=C.C=C(C)[SiH](N)N",
   "reaction_energy": 25.1,
   "error": 0.6,
   "type": "loss of ethylene"
  },
  {
   "product": "C=CCCC.N=[SiH]N",
   "reaction_energy": 47.7,
   "error": 0.6
  },
  {
   "product": "C=CCCC.N[Si-]=[NH2+]",
   "reaction_energy": 29.6,
   "error": 0.6
  },
  {
   "product": "CCC[C@@]1(C)N[Si@H]1N",
   "reaction_energy": 27.4,
   "error": 0.6
  },
  {
   "product": "C.C=CC(=C)[SiH](N)N",
   "reaction_energy": 17.2,
   "error": 0.6,
   "type": "loss of methane"
  },
  {
   "product": "C=CC.C=C[SiH](N)N",
   "reaction_energy": 25.1,
   "error": 0.6,
   "type": "loss of propene"
  }
 ]
}

{
 "reactant": "C[C@@]1([C@H](O)Cl)C=CCN1",
 "reactions_kcal_mol": [
  {
   "product": "CC12C=CC[NH+]1C2O.[Cl-]",
   "reaction_energy": 27.3,
   "error": 0.6,
   "type": "loss of chloride"
  },
  {
   "product": "CC1(C=O)C=CCN1.Cl",
   "reaction_energy": 13.5,
   "error": 0.6,
   "type": "loss of hydrogen chloride"
  },
  {
   "product": "CC1=CCCN1.O=CCl",
   "reaction_energy": 11.7,
   "error": 0.6
  },
  {
   "product": "C.OC(Cl)c1ccc[nH]1",
   "reaction_energy": -3.9,
   "error": 0.6,
   "type": "loss of methane"
  },
  {
   "product": "C[C@]12NCC[C@H]1O[C@@H]2Cl",
   "reaction_energy": 11.0,
   "error": 0.6
  },
  {
   "product": "C[C@@]12C[C@@H](CN1)O[C@@H]2Cl",
   "reaction_energy": -3.6,
   "error": 0.6
  },
  {
   "product": "CC1C=CCN1.O=CCl",
   "reaction_energy": 17.9,
   "error": 0.6
  }
 ]
}

{
 "reactant": "C[C@@H]1[C@@H]2P[C@@H]2N1O",
 "reactions_kcal_mol": [
  {
   "product": "C[C@@H](NO)[C@H]1C=P1",
   "reaction_energy": 3.1,
   "error": 0.5
  }
 ]
}

{
 "reactant": "COC1(SN)CCCN1",
 "reactions_kcal_mol": [
  {
   "product": "COC1=NCCC1.NS",
   "reaction_energy": 8.9,
   "error": 0.6
  },
  {
   "product": "CO.N=S=C1CCCN1",
   "reaction_energy": 34.7,
   "error": 0.7,
   "type": "loss of methanol"
  },
  {
   "product": "CO.NSC1=NCCC1",
   "reaction_energy": 7.4,
   "error": 0.6,
   "type": "loss of methanol"
  },
  {
   "product": "CO.NSC1=CCCN1",
   "reaction_energy": 18.7,
   "error": 0.6,
   "type": "loss of methanol"
  },
  {
   "product": "COC1(SN)C[CH-]C[NH2+]1",
   "reaction_energy": 72.8,
   "error": 0.6,
   "type": "hydrogen shift"
  },
  {
   "product": "C=NC(CC)(OC)SN",
   "reaction_energy": 14.4,
   "error": 0.6
  }
 ]
}

{
 "reactant": "COB(CF)CC=O",
 "reactions_kcal_mol": [
  {
   "product": "COCB(F)CC=O",
   "reaction_energy": -2.3,
   "error": 0.6
  },
  {
   "product": "COB1C[C@@H](O)[C@@H]1F",
   "reaction_energy": 14.8,
   "error": 0.6
  },
  {
   "product": "COB(/C=C/O)CF",
   "reaction_energy": 4.1,
   "error": 0.6,
   "type": "[1,3] hydrogen shift"
  }
 ]
}

{
 "reactant": "C[C@@]1(Cl)CCO[C@H]1S",
 "reactions_kcal_mol": [
  {
   "product": "CC(Cl)(C=S)CCO",
   "reaction_energy": 11.2,
   "error": 0.6
  },
  {
   "product": "CC(Cl)CCOC=S",
   "reaction_energy": 3.6,
   "error": 0.6
  }
 ]
}

{
 "reactant": "CCNN=O.CN(C)CC=S",
 "reactions_kcal_mol": [
  {
   "product": "CCNN(O)S/C=C/N(C)C",
   "reaction_energy": 1.9,
   "error": 0.8,
   "type": "addition"
  },
  {
   "product": "CC/N=N/OSCCN(C)C",
   "reaction_energy": -6.7,
   "error": 0.8,
   "type": "addition"
  }
 ]
}

{
 "reactant": "CCC1=[NH+]C(CO)C=C1",
 "reactions_kcal_mol": [
  {
   "product": "CCC1=[NH+]C(O)CC=C1",
   "reaction_energy": -0.6,
   "error": 0.6
  },
  {
   "product": "C=O.CCC1=[NH+]CC=C1",
   "reaction_energy": 8.7,
   "error": 0.6,
   "type": "loss of formaldehyde"
  }
 ]
}

{
 "reactant": "CN1CC(P)(Cl)C1=O",
 "reactions_kcal_mol": [
  {
   "product": "CN1C[C@@]2(Cl)P[C@@]12O",
   "reaction_energy": 31.7,
   "error": 0.6
  },
  {
   "product": "C=[N+](C)/C([O-])=C(\\P)Cl",
   "reaction_energy": 35.9,
   "error": 0.6,
   "type": "ring opening"
  },
  {
   "product": "CNCC1(Cl)PC1=O",
   "reaction_energy": 28.7,
   "error": 0.6
  },
  {
   "product": "C=C(P)Cl.CN=C=O",
   "reaction_energy": 13.7,
   "error": 0.6,
   "type": "retro-[2+2] cycloaddition"
  },
  {
   "product": "CN1CC(=P)C1=O.Cl",
   "reaction_energy": 16.2,
   "error": 0.6,
   "type": "loss of hydrogen chloride"
  },
  {
   "product": "CN(P)CC(Cl)=C=O",
   "reaction_energy": 23.3,
   "error": 0.6
  },
  {
   "product": "C=NCC(P)(Cl)C=O",
   "reaction_energy": 14.6,
   "error": 0.6
  }
 ]
}